Isomers by computed energy, eV (gas phase, no zero-point energy; best shapes found; machine-learned potential, ±0.03 eV)

| isomer | energy |
|---|---|
| C=NNB1CCC=N1 | 0.00 |
| C/N=N/B1CC=CN1 | 0.40 |
| C/N=N/B1CCC=N1 | 0.94 |

| isomer | energy |
|---|---|
| CSC1(F)C=COCC1 | 0.00 |
| C=C1OCCC1(F)SC | 0.16 |
| C#CC(F)(CCO)SC | 1.43 |
| CSC1(CCO)C=C1F | 2.39 |
| C[S+]1[C-]2COCCC21F | 2.47 |
| C#C[C-](CCO)[S+](C)F | 2.66 |

| isomer | energy |
|---|---|
| O=C1OCN1[SiH2]O | 0.00 |
| O=C1OC[SiH2]N1O | 2.64 |
| O/N=C1/OC[SiH2]O1 | 3.01 |
| O=C[SiH2]N(O)C=O | 3.45 |
| OC1=[N+](O)[SiH-]CO1 | 4.38 |

| isomer | energy |
|---|---|
| CC1CCC(=O)CCN1 | 0.00 |
| CCC(C)N1CCC1=O | 0.09 |
| C[C@@H]1CC[C@@]2(O)CCN12 | 0.55 |